Calculated reactions, lowest barriers found (electronic energies, gas phase; reactants and products apart; machine-learned potential, ±0.4 kcal/mol)

Reactions of C1=C(C2CC2)CC1.O=CO
  O=COC1(C2CC2)CCC1   Ea = 28.5 kcal/mol   energy change -19.7 kcal/mol  (addition)
  O=CO[C@H]1CC[C@@H]1C1CC1   Ea = 35.8 kcal/mol   energy change -18.9 kcal/mol  (addition)
  OC(O)C1CC=C1C1CC1   Ea = 39.0 kcal/mol   energy change -4.1 kcal/mol  (addition)
  O=C(O)C1(C2CC2)CCC1   Ea = 74.3 kcal/mol   energy change -30.7 kcal/mol  (addition)
  C1=C(C2CC2)CC1.O[C]O   Ea = 77.7 kcal/mol   energy change 42.5 kcal/mol  ([1,2] hydrogen shift)